[R]C=CC(=O)OC with chloride (substitution at carbon): computed barriers for 9 substituents R (gas phase, no zero-point energy; relative to the pair in contact; products in contact; closed-shell steps only; lowest routes found)

R = fluoro: COC(=O)/C=C/F.[Cl-] → CO[C-]=O.F/C=C\Cl

R,barrier / kJ/mol,reaction energy / kJ/mol
4-chlorophenyl,314 ± 4,+254 ± 4
H,339 ± 2,+269 ± 2
difluoromethyl,358 ± 3,+266 ± 3
methyl,368 ± 2,+268 ± 2
propynyl,374 ± 3,+264 ± 3
fluoro,375 ± 2,+275 ± 2
methoxymethyl,381 ± 3,+278 ± 3
cyclobutyl,382 ± 3,+276 ± 3
mercapto,400 ± 2,+308 ± 2